Easiest reactions found, calculated (gas phase, no zero-point energy; reactants and products apart; closed-shell steps only; from a machine-learned potential)

{
  "reactant": "CC(C)(N)SS.CC(S)C(=O)O",
  "reactions_kcal_mol": [
    {
      "product": "CC(S)C(O)OS(=S)C(C)(C)N",
      "reaction_energy": 21.1,
      "barrier": 44.9,
      "error": 0.8,
      "type": "addition"
    },
    {
      "product": "CC(S)C(O)(O)NC(C)(C)SS",
      "reaction_energy": -1.0,
      "barrier": 50.4,
      "error": 0.8,
      "type": "addition"
    },
    {
      "product": "CC(C)(NC(=O)O)SS.CCS",
      "reaction_energy": -4.4,
      "barrier": 77.8,
      "error": 0.8
    }
  ]
}

---

{
  "reactant": "C=C(C)[C@@]1(SC)O[C@H]1S",
  "reactions_kcal_mol": [
    {
      "product": "CSC(OC=S)=C(C)C",
      "reaction_energy": -15.7,
      "barrier": 33.8,
      "error": 0.6
    },
    {
      "product": "C=C(C)C(O)(C=S)SC",
      "reaction_energy": -15.0,
      "barrier": 36.8,
      "error": 0.6
    },
    {
      "product": "C=S.CC(C)=C1OC1S",
      "reaction_energy": 33.4,
      "barrier": 47.9,
      "error": 0.6
    }
  ]
}

---

{
  "reactant": "C=C1C[C@@H](S)C[C@H]1C",
  "reactions_kcal_mol": [
    {
      "product": "C=C(C)C(C)CC=S",
      "reaction_energy": 14.6,
      "barrier": 45.0,
      "error": 0.6
    },
    {
      "product": "C[C@@H]1C[C@H]2C[C@]1(C)S2",
      "reaction_energy": 1.5,
      "barrier": 48.9,
      "error": 2.1
    },
    {
      "product": "C=C(CC=S)C(C)C",
      "reaction_energy": 15.7,
      "barrier": 76.4,
      "error": 0.6
    },
    {
      "product": "C=C(C)C(C)/C=C/S",
      "reaction_energy": 16.2,
      "barrier": 79.3,
      "error": 2.1
    },
    {
      "product": "C[C@]12C[C@@H](S)C[C@H]1C2",
      "reaction_energy": 6.4,
      "barrier": 84.6,
      "error": 2.1
    }
  ]
}

---

{
  "reactant": "BC(C)(C=C)C(C)=O",
  "reactions_kcal_mol": [
    {
      "product": "B/C(C)=C\\C.C=C=O",
      "reaction_energy": 20.6,
      "barrier": 57.9,
      "error": 0.6,
      "type": "loss of ketene"
    },
    {
      "product": "BC1=CCOC1(C)C",
      "reaction_energy": -6.7,
      "barrier": 63.6,
      "error": 2.1
    },
    {
      "product": "BC(C)(C=C)C(=C)O",
      "reaction_energy": 12.0,
      "barrier": 68.4,
      "error": 0.6,
      "type": "[1,3] hydrogen shift"
    },
    {
      "product": "BCC(=O)C(C)C=C",
      "reaction_energy": -1.9,
      "barrier": 69.9,
      "error": 0.6
    },
    {
      "product": "B[C@@]1(C)C=C[C@]1(C)O",
      "reaction_energy": 20.0,
      "barrier": 88.2,
      "error": 0.6
    }
  ]
}

---

{
  "reactant": "COC(C)=S.ClC1=C2CC12Br",
  "reactions_kcal_mol": [
    {
      "product": "CC(=S)OCC1CC(Br)=C1Cl",
      "reaction_energy": -73.8,
      "barrier": 17.6,
      "error": 0.8
    },
    {
      "product": "CO[C@@H](C)S[C@]1(Cl)C2=C[C@@]21Br",
      "reaction_energy": -0.2,
      "barrier": 26.3,
      "error": 0.8,
      "type": "addition"
    },
    {
      "product": "CO[C@@](C)(S)[C@]1(Cl)C2=C[C@@]21Br",
      "reaction_energy": -5.5,
      "barrier": 27.7,
      "error": 0.8,
      "type": "addition"
    },
    {
      "product": "CO[C@@](C)(S)[C@@]1(Cl)C2=C[C@]21Br",
      "reaction_energy": -5.2,
      "barrier": 35.7,
      "error": 0.8,
      "type": "addition"
    }
  ]
}

---

{
  "reactant": "CCB(O)C(C)(C)C",
  "reactions_kcal_mol": [
    {
      "product": "C=C(C)C.CCBO",
      "reaction_energy": 28.5,
      "barrier": 51.5,
      "error": 0.6
    },
    {
      "product": "C=C.CC(C)(C)BO",
      "reaction_energy": 34.8,
      "barrier": 51.8,
      "error": 0.6,
      "type": "loss of ethylene"
    },
    {
      "product": "CC.CC(C)(C)B=O",
      "reaction_energy": 8.3,
      "barrier": 62.8,
      "error": 0.6,
      "type": "loss of ethane"
    },
    {
      "product": "CC(BO)C(C)(C)C",
      "reaction_energy": 8.8,
      "barrier": 69.9,
      "error": 0.6
    },
    {
      "product": "CC(C)C.OB1CC1",
      "reaction_energy": 44.7,
      "barrier": 72.4,
      "error": 0.6
    },
    {
      "product": "C.CCC(C)(C)B=O",
      "reaction_energy": 6.2,
      "barrier": 83.3,
      "error": 0.6,
      "type": "loss of methane"
    },
    {
      "product": "C.C=C(C)B(O)CC",
      "reaction_energy": 17.2,
      "barrier": 84.1,
      "error": 2.1,
      "type": "loss of methane"
    }
  ]
}